Isomers, calculated energies in kcal/mol (gas phase, electronic energies; best shapes found; machine-learned potential, ±0.8 kcal/mol)

CS[C@H]1CC[C@H](S(C)(=O)=O)CC1 < C=S(=O)(O)C1CCC(SC)CC1 < CSC1CCC(=S(C)(=O)O)CC1 < C=CC(CCC=S(C)(=O)O)SC
0.0, 45.8, 51.2, 70.9

---

C#C[C@H]1CC[C@@H]([N+](=O)[O-])CC1 < C#C[C@H]1CC[C@@H](ON=O)CC1 < C#CC1CC/C=[N+](/[O-])OCC1
0.0, 1.2, 31.8